Calculated relative energies of isomers, kcal/mol (gas phase, no zero-point energy; best shapes found; from a machine-learned potential)

C[C@@H](F)C[C@@H](Cl)CCCl  0
C[C@@H](F)CC[C@@H](Cl)CCl  0
C[C@@H](F)[C@@H](CCl)CCCl  4 ± 1

O=C1NC(=O)[C@@H](c2ccncc2)[C@@H]1S  0
O=C(C=S)NC(=O)Cc1ccncc1  25 ± 1
O=C1NC(=O)[C@H]2S[C@@H]3CN=CC=C3[C@H]12  27 ± 1
O=C(N[C]O)C(C=S)c1ccncc1  67 ± 1

C/N=C(N)/C(C)=N\NC=O  0
C=NC(N)/C(C)=N/NC=O  14 ± 1
C/C(=N\N=C\[O-])N(C)C=[NH2+]  28 ± 1
CN1[C@@H](N)[C@]1(C)/N=N/C=O  42 ± 1

O=C1NC(=O)[C@H](Br)[C@@H]1F  0
O=C=NC(=O)C(F)CBr  11 ± 1
O=C=NC(=O)C(Br)CF  12 ± 1
O=C1N=C(O)[C@H](Br)[C@@H]1F  16 ± 1

CC1CCS[SiH2]1  0
CC1([SiH3])CCS1  37 ± 1
C=C([SiH3])CCS  41 ± 1
CC(=[SiH2])CCS  59 ± 1

C=C1C=CSC1C=O  0
C=C1C=COC1C=S  17 ± 1
O=CC1C/C1=C/C=S  33 ± 1
C=C=CC1OC=CS1  35 ± 1
C#C/C=C\S/C=C/O  43 ± 1
C=C1C=C[S+]=C1C[O-]  54 ± 2
C1=C2CO[C@@H]3[C@H]1S[C@H]23  65 ± 1

O=C1NC(=O)C(O)/C1=C\CO  0
O=C1NC(=O)[C@@H](O)[C@H]1[C@@H]1CO1  15 ± 1
O=CC(=O)NC(=O)/C=C\CO  22 ± 1
O=C1N=C(O)[C@@H](O)[C@H]1[C@@H]1CO1  31 ± 1
O=C1N=C(O)[C@H]([C@@H]2CO2)[C@@H]1O  32 ± 1
O=C1N[C@@]2(O)O[C@H]2[C@H]1[C@@H]1CO1  48 ± 1

C=NN1CC1(O)C(C)=O  0
C=[NH+][N-]CC(=O)C(C)=O  0
CC1=C(O)CN=NCO1  1 ± 1
C=C1OCNN2CC12O  10 ± 1

CP(C)/C=C(/N)[O-]  0
CP(C)/C([O-])=C/N  12 ± 1
CP1[CH-]C(N)(O)C1  44 ± 1

O=C1NC(=O)[C@H](O)[C@@H]1[N+](=O)[O-]  0
O=C1NC(=O)C(O)/C1=[N+](\[O-])O  5 ± 1
O=NOC(=O)NC(=O)/C=C/O  8 ± 1
O=C1NC(=O)C(O)C=[N+]([O-])O1  18 ± 1
O=CC(=O)NC(=O)/C=[N+](\[O-])O  22 ± 1
O=C1N=C([O-])[C@H](O)[C@@H]1[N+](=O)O  51 ± 1